[1,6] hydrogen shift: 4 computed examples (gas phase, no zero-point energy)

(barrier, reaction energy; eV)
COC(=C=N)C(O)=C=O>>CO/C(C#N)=C(\O)[C]O  1.18 ± 0.03  +0.18 ± 0.03
CC(O)/N=C(/CN)C(=O)N=O>>CC([O-])/N=C(/CN)C(=O)[NH+]=O  1.42 ± 0.09  +0.90 ± 0.09
CCC#CP(C)/C(C)=C\O>>CCC=C=P(C)=C(C)C=O  1.91 ± 0.03  +1.15 ± 0.03
CCC#CC(F)=C=N>>CC=C=C=C(F)[C]N  2.28 ± 0.03  +0.96 ± 0.02